COCC1CCC1 with 6 partners: lowest calculated barriers found (gas phase, electronic energies; reactants and products apart; closed-shell steps only)

barrier and reaction energy in kcal/mol
hydroxyborane → C.OBOCC1CCC1   55.3 ± 0.6   -55.5 ± 0.6
silane → C.[SiH3]OCC1CCC1   67.8 ± 0.6   -42.3 ± 0.6
cyclopentadiene → COC[C@@H]1CCC[C@H]2C=C[C@@H]1C2   69.8 ± 2.1   -40.4 ± 0.5
phosphine → CCCC(P)COC   71.8 ± 2.1   -28.0 ± 0.6
hydrogen cyanide → COCC1CCCC=N1   72.5 ± 2.1   -30.5 ± 0.6
hydroxylamine → COC(O)C1CCC1.N   73.4 ± 2.1   -47.5 ± 0.6